Partners for O=COC(F)(F)F: lowest calculated barriers found (electronic energies, gas phase; reactants and products apart)

| partner | products | barrier (kcal/mol) | reaction energy (kcal/mol) |
|---|---|---|---|
| dimethylamine | CN(C)C=O.OC(F)(F)F | 6.0 ± 0.7 | -17.4 ± 0.7 |
| methylamine | CNC=O.F.O=C(F)F | 8.9 ± 0.6 | -5.7 ± 0.6 |
| formic acid | O=COC(O)OC(F)(F)F | 14.8 ± 0.7 | -2.3 ± 0.7 |
| hydroxyborane | BOC(O)OC(F)(F)F | 19.8 ± 0.6 | -4.4 ± 0.6 |
| methanol | COC=O.OC(F)(F)F | 24.9 ± 0.6 | -13.2 ± 0.6 |
| ozone | O=C(OOO)OC(F)(F)F | 28.5 ± 2.2 | -54.4 ± 0.9 |
| aniline | N=C1C=CC=C[C@@H]1[C@H](O)OC(F)(F)F | 31.2 ± 1.0 | 15.2 ± 1.0 |
| methyl vinyl ether | COC(CC=O)OC(F)(F)F | 31.9 ± 0.8 | -17.0 ± 0.8 |
| methanethiol | CSC=O.OC(F)(F)F | 32.1 ± 0.6 | -7.0 ± 0.6 |
| hydrogen cyanide | O=C/N=C\OC(F)(F)F | 49.8 ± 0.6 | -2.5 ± 0.6 |